Isomers, calculated energies in kcal/mol (gas phase, no zero-point energy; best shapes found; from a machine-learned potential, ±0.6 kcal/mol)

isomer,energy
CC[C@H]1C[SiH2][C@H](C)C1=S,0.0
CCSC1=CC[SiH2]C1C,2.7
CCS[C@]12CC[Si@H]1[C@H]2C,32.9

isomer,energy
CC1=NCC(C)C1=O,0.0
C=C1NCC(C)C1=O,7.6
C=C(C=O)N/C=C/C,22.8
C=NC(=C)C(=O)CC,25.2
CC1=C([O-])C(C)C=[NH+]1,25.7
C[C@]12C[C@H](CN1)C2=O,27.5
C=CNCC(C)=C=O,33.4
C=C1N2C[C@H](C)[C@@]12O,62.8

isomer,energy
CCCO[Si](C)(C)C,0.0
CCCO[SiH](C)CC,14.3
CCCOC[SiH](C)C,48.1

isomer,energy
CC1OC[Si](C)(C)O1,0.0
C[Si](C)(C)COC=O,16.0
C[Si]1(C)COC(O)C1,23.9
C[Si](C)(CO)CC=O,27.1
[CH]OCO[Si](C)(C)C,65.7